Cycloaddition, calculated (gas phase, electronic energies; relative to separate molecules; from a machine-learned potential, ±0.8 kcal/mol)

(barrier, reaction energy; kcal/mol)
- C#[N+][O-].c1ccncc1 → C1=C[C@H]2ON=C[C@H]2C=N1: 22, -11
- C=[N+]=[N-].NCc1ccccn1 → C=NN1[C@H]2C=CC(CN)=N[C@H]21: 43, 21
- C=P(C)(C)C.CSc1ccccn1 → CSC12C=CC=CN1P(C)(C)(C)C2: 22, 1
- C=[N+](C)[O-].NCc1ccccn1 → CN1C[C@H]2N=C(CN)C=C[C@H]2O1: 25, -1
- Brc1ccccn1.O=[O+][O-] → BrC1=N[C@H]2OOO[C@H]2C=C1: 13, -26
- C#Cc1ccccn1.C#[N+][O-] → C#CC1=NC=C[C@H]2ON=C[C@@H]12: 19, -13
- C=[O+][O-].Sc1ccccn1 → SC12C=CC=CN1COO2: 1, -29
- O=[O+][O-].OCCc1ccccn1 → OCCC1=N[C@H]2OOO[C@H]2C=C1: 15, -25
- C=[N+](C)[O-].FC(F)(F)c1ccccn1 → CN1CN2C=CC=CC2(C(F)(F)F)O1: 28, 0
- C#[N+][O-].N#CCc1ccccn1 → N#CCC1=N[C@H]2C=NO[C@H]2C=C1: 21, -13
- C#[N+][O-].Clc1ccccn1 → ClC1=N[C@H]2C=NO[C@H]2C=C1: 20, -15
- Fc1ccc(-c2ccccn2)cc1.O=[O+][O-] → Fc1ccc(C2=NC=C[C@H]3OOO[C@@H]23)cc1: 14, -23
- C=Cc1ccccn1.O=[O+][O-] → C=CC1=N[C@H]2OOO[C@H]2C=C1: 12, -25
- NCc1ccccn1.O=[O+][O-] → NCC1=NC=C[C@H]2OOO[C@@H]12: 15, -23
- O=Cc1ccccn1.O=[O+][O-] → O=CC1=NC=C[C@H]2OOO[C@@H]12: 14, -20